Calculated reactions, lowest barriers found (gas phase, no zero-point energy; reactants and products apart; closed-shell steps only)

Start: C[C@@H]1C[C@@H](Br)N1S

| product | barrier (kJ/mol) | reaction energy (kJ/mol) |
|---|---|---|
| Br.CC1CC=[N+]1[S-] | 63 ± 2 | 85 ± 2 |
| C/C=[N+](\[S-])C(C)Br | 323 ± 2 | -6 ± 2 |

Start: BC.O=C(O)C[SiH2]Cl

| product | barrier (kJ/mol) | reaction energy (kJ/mol) |
|---|---|---|
| CBCl.O=C(O)C[SiH3] | 64 ± 2 | -8 ± 2 |
| BO.CC(=O)C[SiH2]Cl | 144 ± 2 | -102 ± 2 |

Start: BO.Cl[SiH2]c1ccco1

| product | barrier (kJ/mol) | reaction energy (kJ/mol) |
|---|---|---|
| OBC1C=C([SiH2]Cl)OC1 | 110 ± 3 | -55 ± 3 |
| OBC1CC=C([SiH2]Cl)O1 | 124 ± 3 | -63 ± 3 |
| OBC1([SiH2]Cl)C=CCO1 | 152 ± 3 | -50 ± 3 |
| BO[SiH](Cl)c1ccco1.[H][H] | 153 ± 3 | -83 ± 3 |
| BO[C@@H]1C=CO[C@H]1[SiH2]Cl | 226 ± 3 | 31 ± 3 |
| BO[C@@H]1C=C[C@@H]([SiH2]Cl)O1 | 236 ± 3 | 19 ± 3 |

Start: CN(C)C.OC[SiH2]Cl

| product | barrier (kJ/mol) | reaction energy (kJ/mol) |
|---|---|---|
| C[N+](C)(C)[SiH](Cl)[CH-]O.[H][H] | 245 ± 3 | 161 ± 3 |
| C.CN(C)[SiH](Cl)CO | 287 ± 2 | -141 ± 2 |
| CN(C)C[SiH](Cl)CO.[H][H] | 325 ± 2 | 19 ± 2 |

Start: C#CC(C)SC

| product | barrier (kJ/mol) | reaction energy (kJ/mol) |
|---|---|---|
| C=C=CC.C=S | 177 ± 2 | 104 ± 2 |

Start: CNC(C)CNOC

| product | barrier (kJ/mol) | reaction energy (kJ/mol) |
|---|---|---|
| CNC(C)C=N.CO | 256 ± 2 | -85 ± 2 |
| C/C=N/C.C=N.CO | 280 ± 2 | 0 ± 2 |
| C=CCNOC.CN | 294 ± 2 | 90 ± 2 |

Start: C1=CCC=C1.Nc1ccc([SiH2]Cl)cc1

| product | barrier (kJ/mol) | reaction energy (kJ/mol) |
|---|---|---|
| Nc1ccc([Si@@H](Cl)[C@H]2C=CCC2)cc1 | 116 ± 4 | -118 ± 4 |
| NC1=CCC([SiH2]Cl)(C2C=CC=C2)C=C1 | 195 ± 4 | 53 ± 4 |
| Nc1ccc([SiH2]Cl)c(C2C=CCC2)c1 | 204 ± 4 | -90 ± 4 |
| NC1=CC(C2=CCC=C2)C([SiH2]Cl)=CC1 | 254 ± 4 | 29 ± 4 |
| N[C@H]1C=C[C@]([SiH2]Cl)(C2=CCC=C2)C=C1 | 277 ± 4 | 62 ± 4 |

Start: CBC.N[SiH2]Cl

| product | barrier (kJ/mol) | reaction energy (kJ/mol) |
|---|---|---|
| CB(C)Cl.N[SiH3] | 58 ± 2 | 10 ± 2 |
| BC.C[SiH](N)Cl | 58 ± 2 | 0 ± 2 |
| CB(C)[SiH](N)Cl.[H][H] | 67 ± 2 | 34 ± 2 |
| C.CB[SiH](N)Cl | 95 ± 2 | 18 ± 2 |

Start: C#CC(Cl)(OCC)C(C)C

| product | barrier (kJ/mol) | reaction energy (kJ/mol) |
|---|---|---|
| CCOC(=C=CCl)C(C)C | 168 ± 3 | -12 ± 3 |
| C=C=C(Cl)C(C)C.CC=O | 205 ± 3 | 24 ± 3 |
| CC1CC(Cl)=C(C(C)C)O1 | 269 ± 3 | -151 ± 3 |
| C=C=C(Cl)OCC.C=CC | 272 ± 3 | 120 ± 3 |
| C#CC(O)(Cl)C(C)C.C=C | 284 ± 3 | 79 ± 3 |
| C#C[C@@](C)(OCC)[C@H](C)Cl | 286 ± 3 | 4 ± 3 |
| C#CC(Cl)=C(C)C.CCO | 319 ± 3 | 62 ± 3 |
| C=C1CCOC1(Cl)C(C)C | 333 ± 3 | -144 ± 3 |

Start: O=CO.[SiH3]Cl

| product | barrier (kJ/mol) | reaction energy (kJ/mol) |
|---|---|---|
| OC(Cl)O[SiH3] | 111 ± 1 | 24 ± 1 |
| Cl.O=CO[SiH3] | 139 ± 2 | 12 ± 2 |
| OCO[SiH2]Cl | 159 ± 1 | -127 ± 1 |
| O=CCl.O[SiH3] | 165 ± 2 | 55 ± 1 |
| O=CO[SiH2]Cl.[H][H] | 176 ± 2 | -71 ± 1 |
| C=O.O[SiH2]Cl | 198 ± 1 | -67 ± 1 |

Start: OB(O)[SiH2]Cl.c1cc[nH]c1

| product | barrier (kJ/mol) | reaction energy (kJ/mol) |
|---|---|---|
| OB(O)[C@@H]1C=C[C@H]([SiH2]Cl)N1 | 149 ± 3 | -31 ± 3 |
| C1=CCN=C1.OB(O)[SiH2]Cl | 153 ± 3 | 62 ± 3 |
| OB(O)[Si@@H](Cl)[C@H]1C=CCN1 | 157 ± 3 | -25 ± 3 |
| OB(O)c1ccc[nH]1.[SiH3]Cl | 197 ± 3 | -65 ± 3 |

Start: CS.N#C[SiH2]Cl

| product | barrier (kJ/mol) | reaction energy (kJ/mol) |
|---|---|---|
| CS[SiH](Cl)C#N.[H][H] | 175 ± 2 | -52 ± 2 |
| C#N.CS[SiH2]Cl | 176 ± 2 | -34 ± 2 |
| CSC(=N)[SiH2]Cl | 192 ± 2 | -20 ± 2 |
| CS/N=C/[SiH2]Cl | 263 ± 9 | 36 ± 2 |
| CSN[C][SiH2]Cl | 269 ± 2 | 195 ± 2 |
| C[SiH2]C#N.SCl | 276 ± 2 | 119 ± 2 |
| N#C[SiH](Cl)CS.[H][H] | 295 ± 2 | 6 ± 2 |